Computed reactions and their energies (electronic energies, gas phase; closed-shell steps only; machine-learned potential, ±0.6 kcal/mol)

Reactions of CC[C@]1(C)C[C@H]2C[C@]21N
1. CCC1(C)CCCC1=N; energy change -34 kcal/mol
2. CC[C@H](C)C[C@H]1CC1=N; energy change 6 kcal/mol